Computed activation energies (gas phase, electronic energies; closed-shell steps only; from a machine-learned potential, ±0.6 kcal/mol)

reaction, barrier (kcal/mol)
C[C@@]12C[C@@H]1[C@@H](CO)N2 -> C=C1N[C@H](CO)[C@H]1C | 70
C[C@@]12C[C@@H]1[C@@H](CO)N2 -> C=O.C[C@@]12C[C@@H]1CN2 | 93